Calculated reactions and barriers (gas phase, electronic energies; reactants and products apart; from a machine-learned potential, ±0.6 kcal/mol)

C(C1=[CH:3]COC1[CH:2]=[O:1])=[S:4]>>C1=C2[C@H]3OC[C@@H:3]2[O:1][C@H:2]3[S:4]1
formed O1–C3, C2–S4
reaction energy 37.3 kcal/mol; barrier 46.3 kcal/mol

O=[CH:1][CH:2]1OC[CH:3]=C1C=S>>S=CC1=[CH:2]OC[CH2:3]1.[O+]#[C-:1]
broken C1–C2, C1–H4; formed C3–H4
reaction energy -8.8 kcal/mol; barrier 47.8 kcal/mol

O=C[CH:1]1C(C=[S:5])=[CH:4][CH2:3][O:2]1>>O=C[CH:1]1C([CH2:4][CH:3]=[O:2])=C[S:5]1
broken C1–O2, C3–H6; formed C1–S5, C4–H6
reaction energy 1.0 kcal/mol; barrier 51.9 kcal/mol

O=C[CH:1]1C(C=S)=[CH:4][CH2:3][O:2]1>>O=C/[CH:1]=C(/C=S)[CH2:4][CH:3]=[O:2]
broken C1–O2, C3–H5; formed C4–H5
reaction energy -3.7 kcal/mol; barrier 54.8 kcal/mol

O=[CH:1][CH:2]1O[CH2:3]C=C1C=S>>O=[CH2:1].S=Cc1c[cH:3]o[cH:2]1
broken C1–C2, C3–H4; formed C1–H4
reaction energy 7.9 kcal/mol; barrier 54.9 kcal/mol

C1=C([CH:3]=[S:4])[CH:2](C=[O:1])OC1>>C1=C2[C:2](=C[O:1][CH:3]2[SH:4])OC1
broken C2–H5; formed O1–C3, S4–H5
reaction energy 8.5 kcal/mol; barrier 55.9 kcal/mol

BrC/[CH:4]=C/[NH2:3].CCC(C)[C:1]#[N:2]>>CC[C@@H](C)/[CH:1]=[N:2]/[C@@H:4](C=[NH:3])CBr
broken N3–H5; formed C1–H5, N2–C4
reaction energy 0.5 kcal/mol; barrier 52.1 kcal/mol

CCC(/N=C(/SC)[OH:2])=[CH2:1]>>CC/C(=N/C(SC)=[O:2])[CH3:1]
broken O2–H3; formed C1–H3
reaction energy -14.5 kcal/mol; barrier 21.5 kcal/mol

C=C(CC)/N=[C:1](\[OH:2])[S:3]C>>C=C(CC)N=[C:1]=[O:2].C[SH:3]
broken C1–S3, O2–H4; formed S3–H4
reaction energy 5.3 kcal/mol; barrier 48.4 kcal/mol

CCC(/N=[C:2](\O)SC)=[CH2:1]>>CCC1=N[C:2](O)(SC)[CH2:1]1
formed C1–C2
reaction energy 12.0 kcal/mol; barrier 51.1 kcal/mol

C=[C:1](/N=C(/SC)[OH:3])[CH2:2]C>>C=[C:1]=NC(SC)=[O:3].C[CH3:2]
broken C1–C2, O3–H4; formed C2–H4
reaction energy 25.9 kcal/mol; barrier 67.3 kcal/mol